Lowest calculated barriers found (gas phase, no zero-point energy; products apart; ±2 kJ/mol)

From N#CSC1(O)CCN1

| product | barrier (kJ/mol) | reaction energy (kJ/mol) | kind |
|---|---|---|---|
| N=C=S.O=C1CCN1 | 22 | -42 |  |
| N#CSC(=O)CCN | 154 | -71 |  |